Lowest calculated barriers found (gas phase, no zero-point energy; reactants and products apart; closed-shell steps only)

reaction, barrier, reaction energy (kcal/mol)
COC(O)C=O.OCN1CC1O >> CO[C@H](O)[C@@H](O)CN(C=O)CO  33.5 ± 0.9  -54.4 ± 0.8
O=C[C@]1(C(=S)Cl)OC[C@H]1S >> O=C/C(OCC=S)=C(/S)Cl  26.8 ± 0.8  4.0 ± 0.7
O=C[C@]1(C(=S)Cl)OC[C@H]1S >> O=C/C(OCC=S)=C(\S)Cl  28.6 ± 0.7  3.0 ± 0.7
O=C[C@]1(C(=S)Cl)OC[C@H]1S >> O=C/C(O/C=C/S)=C(/S)Cl  38.1 ± 0.7  1.0 ± 0.7
O=C[C@]1(C(=S)Cl)OC[C@H]1S >> O=C/C(OCC=[SH+])=C(\[S-])Cl  40.7 ± 2.1  29.5 ± 0.8
O=C[C@]1(C(=S)Cl)OC[C@H]1S >> O=C[C@]12OC[C@H]1S[C@@]2(S)Cl  41.8 ± 0.7  4.8 ± 0.7
O=C[C@]1(C(=S)Cl)OC[C@H]1S >> O/C=C(/OCC=S)C(=S)Cl  44.7 ± 0.7  1.1 ± 0.7
O=C[C@]1(C(=S)Cl)OC[C@H]1S >> COC(C=O)(C=S)C(=S)Cl  76.4 ± 0.7  7.0 ± 0.7
CC(C)[C@H]1C[C@H](C)C(=N)S1 >> CC(C)[C@H](S)C[C@H](C)C#N  70.3 ± 0.7  6.7 ± 0.7
CC(C)[C@H]1C[C@H](C)C(=N)S1 >> CC(=C=N)CC(S)C(C)C  77.9 ± 0.7  33.8 ± 0.7
CC(C)[C@H]1C[C@H](C)C(=N)S1 >> CC(C=N)CC(=S)C(C)C  88.7 ± 0.8  23.1 ± 0.7
CC(C)[C@H]1C[C@H](C)C(=N)S1 >> CC(C)/C=C/C(C)C(N)=S  90.6 ± 0.7  12.5 ± 0.7
CC(C)[C@H]1C[C@H](C)C(=N)S1 >> C[C@H]1C[C@@H](S)[C@H](C)CC1=N  92.7 ± 0.7  2.9 ± 0.7
CC(C)[C@H]1C[C@H](C)C(=N)S1 >> CCCC(SC#N)C(C)C  101.6 ± 0.7  11.6 ± 0.7
CC(CN)C(O)=S >> CC(CN)C(=O)S  30.0 ± 0.5  -1.2 ± 0.5
CC(CN)C(O)=S >> C/C=C(\O)S.C=N  45.0 ± 0.5  38.3 ± 0.5
CC(CN)C(O)=S >> C[C@H]1CN[C@]1(O)S  46.0 ± 0.5  19.3 ± 0.5
CC(CN)C(O)=S >> C/C=C(/O)S.C=N  48.7 ± 0.5  39.3 ± 0.5
CC(CN)C(O)=S >> C/C(C[NH3+])=C(/O)[S-]  51.2 ± 0.5  32.9 ± 0.5
CC(CN)C(O)=S >> C/C(CN)=C(/O)S  60.2 ± 0.5  11.4 ± 0.5
CO[C@]1(C#CO)C[C@@H]1F >> CO.O=C=C=C1CC1F  51.0 ± 0.6  10.7 ± 0.6
CO[C@]1(C#CO)C[C@@H]1F >> COC(=C=C=O)C(C)F  51.2 ± 0.7  -45.8 ± 0.7
CO[C@]1(C#CO)C[C@@H]1F >> C=O.OC=C=C1CC1F  53.8 ± 0.6  11.8 ± 0.7
CO[C@]1(C#CO)C[C@@H]1F >> CO[C@]1(C=C=O)C[C@@H]1F  60.0 ± 0.6  -31.2 ± 0.6
CO[C@]1(C#CO)C[C@@H]1F >> C=C(F)C(=C=CO)OC  64.3 ± 0.6  -25.7 ± 0.6
CO[C@]1(C#CO)C[C@@H]1F >> COC1(C#CO)C=C1.F  78.1 ± 0.6  31.0 ± 0.6
C/C(O)=C/C(=O)OC(=O)CO >> CC(=O)/C=C(\O)OC(=O)CO  8.3 ± 0.4  7.2 ± 0.4
C/C(O)=C/C(=O)OC(=O)CO >> C.O=C=CC(=O)OC(=O)CO  102.7 ± 0.5  25.2 ± 0.4
C/C=C1/CC2=C(C)C1NN2 >> C=C1NN[C@H]2/C(=C/C)[C@@]12C  28.0 ± 2.1  -45.3 ± 2.1
C/C=C1/CC2=C(C)C1NN2 >> C=C[C@]12CC(=N)[C@@]1(C)[C@H]2N  52.1 ± 2.1  -66.1 ± 2.1
CC(Cl)(C=O)C(Br)=C=O >> C[C@]1(Cl)[C@H]2OC(=O)[C@]21Br  29.1 ± 0.7  9.1 ± 0.6
CC(Cl)(C=O)C(Br)=C=O >> C/C(C(=O)Cl)=C(\Br)C=O  36.9 ± 0.7  -13.2 ± 0.6
CC(Cl)(C=O)C(Br)=C=O >> C=C(C=O)C(Br)=C=O.Cl  45.8 ± 0.7  9.9 ± 0.6
CC(Cl)(C=O)C(Br)=C=O >> C/C(Cl)=C(/Br)C=O.[C-]#[O+]  50.0 ± 0.6  -4.3 ± 0.6
CC(Cl)(C=O)C(Br)=C=O >> C[C@]1(Cl)C(=O)C(=O)[C@@H]1Br  58.9 ± 0.7  -2.0 ± 0.6
CC(Cl)(C=O)C(Br)=C=O >> C/C(Cl)=C(/Br)C(=O)C=O  63.6 ± 0.6  -1.0 ± 0.6
CB(C)N.N=C1CC2CN12 >> CB(C)NC(=N)CC1CN1  55.5 ± 0.7  -28.8 ± 0.7
N=NC(NO)SC#CCl >> ONC1[N-]NC(Cl)=C=[S+]1  14.0 ± 0.7  -6.7 ± 0.7
N=NC(NO)SC#CCl >> [NH2+]=NC(N[O-])SC#CCl  20.1 ± 0.7  18.1 ± 0.7
N=NC(NO)SC#CCl >> N=N/C=N\O.S=C=CCl  26.0 ± 0.7  -4.2 ± 0.6
N=NC(NO)SC#CCl >> N=NC(=N)SC#CCl.O  56.8 ± 0.6  -24.6 ± 0.6
N=NC(NO)SC#CCl >> N/N=C(/NO)SC#CCl  64.2 ± 0.6  -10.4 ± 0.6
CCO[C@H](C)N[C@@](C)(N)CC >> CCC(C)=N.CCOC(C)N  56.2 ± 0.8  10.4 ± 0.8
CCO[C@H](C)N[C@@](C)(N)CC >> C/C=N/C(C)(N)CC.CCO  56.7 ± 0.8  12.3 ± 0.8
CCO[C@H](C)N[C@@](C)(N)CC >> CC=O.CCNC(C)(N)CC  74.8 ± 0.8  9.8 ± 0.8
CCO[C@H](C)N[C@@](C)(N)CC >> C.CCOC(C)NC(=N)CC  82.9 ± 0.8  3.1 ± 0.8
CCO[C@H](C)N[C@@](C)(N)CC >> CC.CCC(C)(N)NC(C)=O  93.3 ± 2.1  -17.9 ± 0.8
CC1OC=CC1=O >> CC1O/C1=C/C=O  48.6 ± 0.3  35.7 ± 0.3
CC1OC=CC1=O >> Cc1occc1O  75.0 ± 0.3  5.4 ± 0.3
CC1OC=CC1=O >> CC1OC=C=C1O  79.4 ± 0.3  54.5 ± 0.3
CC1OC=CC1=O >> C=CC(=O)CC=O  80.8 ± 0.3  12.0 ± 0.3
CC1OC=CC1=O >> C=CC(=O)C(C)=O  104.7 ± 2.0  8.2 ± 0.3